Calculated reactions, lowest barriers found (gas phase, electronic energies; products apart; closed-shell steps only)

From C=C[C@@]1(NO)C[C@@](C)(O)N1

| product | barrier (kJ/mol) | reaction energy (kJ/mol) |
|---|---|---|
| C=CC(N)(CC(C)=O)NO | 192 ± 3 | -52 ± 3 |
| C=C[C@@]1(O)NC[C@@](C)(O)N1 | 256 ± 3 | -203 ± 3 |
| C=CC1(NO)CC(C)=N1.O | 257 ± 3 | 64 ± 3 |
| C[C@H]1O[C@]2(C)C[C@@]1(NO)N2 | 284 ± 3 | -3 ± 3 |

* * *

From C/C(N=O)=C1/CS1

| product | barrier (kJ/mol) | reaction energy (kJ/mol) |
|---|---|---|
| CC1=NOCC1=S | 56 ± 2 | -142 ± 2 |

* * *

From O=C=C=CC=C=O

| product | barrier (kJ/mol) | reaction energy (kJ/mol) |
|---|---|---|
| O=C=C1C=C1C=O | 288 ± 1 | 175 ± 2 |
| O=C=C1C=C1.[C-]#[O+] | 326 ± 8 | 182 ± 1 |